[3,3] sigmatropic shift, calculated (gas phase, no zero-point energy; closed-shell steps only)

(barrier, reaction energy; kcal/mol)
O=C1C2=CCC=C(CN=S)C12 → O=C=C1C=C(CN=S)[C@H]2C[C@@H]12: 4.3 ± 2.1, -25.5 ± 2.1
C=CCOC(=C)C/C=C(\O)Cl → C=CCCC(=O)C/C=C(\O)Cl: 27.1 ± 0.8, -21.1 ± 0.8
C=C(C)OC1(C)C=CC1 → CC(=O)CC1C=C(C)C1: 30.0 ± 0.4, -23.8 ± 0.4
N=C=C(Cl)/C(=C\SN)OC=O → N=C(OC=O)C(Cl)=C=CSN: 34.3 ± 0.8, -8.1 ± 0.8
CC/C(N=N)=C(/C)CCN=O → C=NOC(CC)(N=N)C(=C)C: 34.6 ± 0.8, -1.3 ± 0.8
C=CCC(CC)C(=C)C → C=CCC/C(C)=C/CC: 38.0 ± 0.4, +0.4 ± 0.4
CC[C@](O)(C=N)[C@@H](C)/N=C/O → C/C=N/C(O)N/C=C(/O)CC: 41.7 ± 0.8, +12.5 ± 0.8
S=CCC12CC(=S)C1=CO2 → C=CSC1OC2=C1C(=S)C2: 46.1 ± 0.7, +16.0 ± 0.7
F/C=C1/N=C(Cl)SN1 → N=C1C(F)N1C(=S)Cl: 54.2 ± 2.1, +21.6 ± 0.6
C=C1CC(=O)NC1C → C/C=C1/COC(=N)C1: 79.6 ± 0.6, +18.3 ± 0.6